Loss of ethane, calculated (gas phase, no zero-point energy; products apart; closed-shell steps only; machine-learned potential, ±0.6 kcal/mol)

reaction energy, barrier in kcal/mol
CCC(F)/C(C)=C(/C)N | CC.CC(=N)/C(C)=C/F | 18.7 | 68.6
CCC(O)=S | CC.O=C=S | -8.8 | 78.8
CC#C[SiH](C)CC | C=C=C=[SiH]C.CC | 57.4 | 87.0
CCP(C)(C)=O | C=[P+](C)[O-].CC | 44.4 | 95.0
CCC(=N)C(F)CN | CC.N#CC(F)CN | 11.9 | 103.9
CCC(N)C=C=C(C)C | CC.CC(C)=C=CC=N | 15.1 | 105.5
C#CC(CC)(NC)SN | C#C/C(=N\C)SN.CC | 13.3 | 106.2
CCC(F)(CC)N(C)CCl | C/C=C(/F)N(C)CCl.CC | 25.3 | 123.3